Calculated reactions and barriers (electronic energies, gas phase; reactants and products apart; closed-shell steps only; machine-learned potential)

reactant: C[C:1](F)=[O:2].c1c[cH:4]o[cH:3]1
product: C[C@:1]1(F)[O:2][C@H:3]2C=C[C@@H:4]1O2
bonds: formed C1-C4, O2-C3
barrier: 139 ± 3 kJ/mol
reaction energy: 61 ± 3 kJ/mol

reactant: C[C:1](=O)[F:2].c1c[cH:3][cH:4]o1
product: C[C:1](=O)[C@@H:4]1OC=C[C@@H:3]1[F:2]
bonds: broken C1-F2; formed C1-C4, F2-C3
barrier: 207 ± 3 kJ/mol
reaction energy: 31 ± 3 kJ/mol

reactant: FC([CH3:1])=[O:2].c1c[cH:3][cH:4]o1
product: FC(=[CH2:1])[O:2][CH:3]1C=CO[CH2:4]1
bonds: broken C1-H5; formed O2-C3, H5-C4
barrier: 216 ± 3 kJ/mol
reaction energy: 113 ± 3 kJ/mol

reactant: FC([CH3:1])=[O:2].c1c[cH:3][cH:4]o1
product: FC(=[CH2:1])[O:2][CH:4]1OC=C[CH2:3]1
bonds: broken C1-H5; formed O2-C4, H5-C3
barrier: 223 ± 3 kJ/mol
reaction energy: 91 ± 3 kJ/mol

reactant: O=C(F)[CH3:1].c1c[cH:3]o[cH:2]1
product: O=C(F)[CH2:1][CH:2]1C=C[CH2:3]O1
bonds: broken C1-H4; formed C1-C2, H4-C3
barrier: 249 ± 3 kJ/mol
reaction energy: -7 ± 3 kJ/mol

---

reactant: C[S:1](=O)CC(=O)F.[O-][N+:3]([OH:2])=[O:4]
product: C[S:1](=O)(CC(=O)F)=[O:2].O=[N:3][OH:4]
bonds: broken O2-N3, O2-H5; formed S1-O2, O4-H5
barrier: 196 ± 3 kJ/mol
reaction energy: -161 ± 3 kJ/mol

reactant: C[S:1](CC(=O)F)=[O:2].O=[N+:4]([O-])[OH:3]
product: C[S:1](CC(=O)F)([O:2][N+:4](=O)[O-])[OH:3]
bonds: broken O3-N4; formed S1-O3, O2-N4
barrier: 204 ± 3 kJ/mol
reaction energy: 169 ± 3 kJ/mol

reactant: CS(=O)C[C:1](F)=[O:2].O[N+](=[O:3])[O-:4]
product: CS(=O)C[C:1]1(F)[O:2][O:4]N(O)[O:3]1
bonds: formed C1-O3, O2-O4
barrier: 259 ± 3 kJ/mol
reaction energy: 250 ± 3 kJ/mol

---

reactant: C/[CH:3]=C1/C[NH:4]1.O[C:2](C=S)=[CH2:1]
product: C[C@@H:3](C1=[N:4]C1)[C@:2](O)(C=S)[CH3:1]
bonds: broken N4-H5; formed C1-H5, C2-C3
barrier: 96 ± 3 kJ/mol
reaction energy: -99 ± 3 kJ/mol

reactant: C/[CH:3]=C1/C[NH:4]1.OC(C=[S:2])=[CH2:1]
product: C[CH:3](C1=[N:4]C1)[S:2]/C=C(\O)[CH3:1]
bonds: broken N4-H5; formed C1-H5, S2-C3
barrier: 108 ± 9 kJ/mol
reaction energy: -117 ± 3 kJ/mol

---

reactant: C[C@H]1[C@H]2C[C@@]12[OH:3].N=C1N[C:2](S)=[CH:1]1
product: C[C@H]1[C@H]2C[C@@]12[O:3][C@H:1]1C(=N)N[C@@H:2]1S
bonds: broken O3-H4; formed C1-O3, C2-H4
barrier: 236 ± 4 kJ/mol
reaction energy: -100 ± 4 kJ/mol

---

reactant: CC(C)C1C(C)C[CH:3]2[BH-:2]([CH3:1])[S+:4]12
product: CC(C)[C@H]1[C@H](C)C[C@@H:3]([CH3:1])[BH:2][S:4]1
bonds: broken C1-B2, C3-S4; formed C1-C3
barrier: 284 ± 3 kJ/mol
reaction energy: -61 ± 3 kJ/mol

reactant: C[BH-]1C2C[CH:1]([CH3:2])[CH:3](C(C)C)[S+]12
product: C[BH-]1C(C[CH:1]=[CH2:2])[S+]1[CH2:3]C(C)C
bonds: broken C1-C3, C2-H4; formed C3-H4
barrier: 448 ± 3 kJ/mol
reaction energy: 87 ± 3 kJ/mol

---

reactant: CC(C=[CH2:4])=[CH2:3].O=C(F)Cc1ccc[cH:1][cH:2]1
product: CC1=C[CH2:4][C@@H:1]2C=CC=C(CC(=O)F)[C@@H:2]2[CH2:3]1
bonds: formed C1-C4, C2-C3
barrier: 163 ± 4 kJ/mol
reaction energy: -42 ± 4 kJ/mol

---

reactant: C=CC(=[CH2:3])[CH3:4].NCC[C:1](F)=[O:2]
product: C=CC([CH2:3][C:1](F)(CCN)[OH:2])=[CH2:4]
bonds: broken C4-H5; formed C1-C3, O2-H5
barrier: 159 ± 3 kJ/mol
reaction energy: -18 ± 3 kJ/mol

reactant: C=C(C)[CH:3]=[CH2:4].NC[CH2:1]C(F)=[O:2]
product: C=C(C)[CH:3]([O:2]/C(F)=[CH:1]\CN)[CH3:4]
bonds: broken C1-H5; formed O2-C3, H5-C4
barrier: 185 ± 3 kJ/mol
reaction energy: 52 ± 3 kJ/mol

reactant: CC(C=[CH2:3])=[CH2:2].N[CH2:1]CC(=O)F
product: CC(=C[CH2:3][CH:1](N)CC(=O)F)[CH3:2]
bonds: broken C1-H4; formed C1-C3, H4-C2
barrier: 209 ± 9 kJ/mol
reaction energy: -94 ± 3 kJ/mol

reactant: CC(C=[CH2:3])=[CH2:2].NC[CH2:1]C(=O)F
product: CC(=C[CH2:3][CH:1](CN)C(=O)F)[CH3:2]
bonds: broken C1-H4; formed C1-C3, H4-C2
barrier: 210 ± 9 kJ/mol
reaction energy: -88 ± 3 kJ/mol

reactant: C=C[C:3](C)=[CH2:2].O=C(F)CC[NH2:1]
product: C=C[C:3](C)([NH:1]CCC(=O)F)[CH3:2]
bonds: broken N1-H4; formed N1-C3, H4-C2
barrier: 263 ± 3 kJ/mol
reaction energy: -58 ± 3 kJ/mol

---

reactant: C[CH2:1]C(F)=[O:2].[CH:3]#[N:4]
product: C/[CH:1]=C(\F)[O:2][CH:3]=[NH:4]
bonds: broken C1-H5; formed O2-C3, H5-N4
barrier: 191 ± 2 kJ/mol
reaction energy: 75 ± 2 kJ/mol

reactant: C[CH2:1]C(F)=[O:2].[CH:3]#[N:4]
product: C/[CH:1]=C(/F)[O:2][CH:3]=[NH:4]
bonds: broken C1-H5; formed O2-C3, H5-N4
barrier: 191 ± 2 kJ/mol
reaction energy: 76 ± 2 kJ/mol

reactant: CC[C:1](=O)[F:2].[CH:3]#[N:4]
product: CC[C:1](=O)[N+:4]#[C-:3].[FH:2]
bonds: broken C1-F2, C3-H5; formed C1-N4, F2-H5
barrier: 204 ± 2 kJ/mol
reaction energy: 84 ± 2 kJ/mol

reactant: CC[C:1](F)=[O:2].[CH:3]#[N:4]
product: CC[C:1](F)([OH:2])[N+:4]#[C-:3]
bonds: broken C3-H5; formed C1-N4, O2-H5
barrier: 249 ± 2 kJ/mol
reaction energy: 55 ± 2 kJ/mol

---

reactant: NOC/C=[N:3]/[SH:4].O=C1C(S)[CH:2]=[N:1]1
product: NOC/C=[N+:3](\[C@@H:2]1[C@H](S)C(=O)[NH:1]1)[S-:4]
bonds: broken S4-H5; formed N1-H5, C2-N3
barrier: 11 ± 4 kJ/mol
reaction energy: -112 ± 4 kJ/mol

reactant: O=[C:1]1C(S)C=[N:2]1.S/N=C/CO[NH2:3]
product: O=[C:1](C(S)C=[NH:2])[NH:3]OC/C=N/S
bonds: broken C1-N2, N3-H4; formed C1-N3, N2-H4
barrier: 143 ± 4 kJ/mol
reaction energy: -156 ± 4 kJ/mol

---

reactant: C[C@:1]1(C#N)[CH2:2]C(S)=C[O:3][C@@H:4]1N
product: C/[C:1](C#N)=[CH:4]\N.SC(C=[O:3])=[CH2:2]
bonds: broken C1-C2, O3-C4
barrier: 175 ± 3 kJ/mol
reaction energy: 97 ± 3 kJ/mol

reactant: C[C@]1(C#N)C[C:1](S)=C[O:2][C@@H:3]1[NH2:4]
product: C[C@](C#N)(C[C@@H:1](S)C=[O:2])[CH:3]=[NH:4]
bonds: broken O2-C3, N4-H5; formed C1-H5
barrier: 178 ± 3 kJ/mol
reaction energy: 43 ± 3 kJ/mol

reactant: C[C@]1(C#N)C[C:1]([SH:2])=[CH:3]O[C@@H]1N
product: C[C@]1(C#N)C[C@@H:1]2[S:2][C@@H:3]2O[C@@H]1N
bonds: broken S2-H4; formed C1-H4, S2-C3
barrier: 208 ± 3 kJ/mol
reaction energy: 13 ± 3 kJ/mol

reactant: C[C@]1(C#N)CC(S)=C[O:1][C@@H:2]1[NH2:3]
product: CC(C#N)(C/C(S)=C\[OH:1])[CH:2]=[NH:3]
bonds: broken O1-C2, N3-H4; formed O1-H4
barrier: 218 ± 3 kJ/mol
reaction energy: 50 ± 3 kJ/mol

reactant: C[C@]1([C:1]#[N:2])CC([SH:3])=[CH:4]O[C@@H]1N
product: C[C@]12CC(=[S:3])[C@H:4](O[C@@H]1N)[C:1]2=[NH:2]
bonds: broken S3-H5; formed C1-C4, N2-H5
barrier: 231 ± 3 kJ/mol
reaction energy: 50 ± 3 kJ/mol

reactant: C[C@]1(C#N)CC([SH:1])=[CH:2]O[C@@H]1N
product: C[C@]1(C#N)CC(=[S:1])[CH2:2]O[C@@H]1N
bonds: broken S1-H3; formed C2-H3
barrier: 254 ± 3 kJ/mol
reaction energy: 14 ± 3 kJ/mol

---

reactant: COC[CH:2]([NH:1]C)[O:3]C
product: COC/[CH:2]=[N:1]\C.C[OH:3]
bonds: broken N1-H4, C2-O3; formed O3-H4
barrier: 233 ± 2 kJ/mol
reaction energy: 74 ± 2 kJ/mol

reactant: COC[CH:2]([NH:1]C)[O:3]C
product: COC/[CH:2]=[N:1]/C.C[OH:3]
bonds: broken N1-H4, C2-O3; formed O3-H4
barrier: 253 ± 2 kJ/mol
reaction energy: 61 ± 2 kJ/mol

reactant: CN[CH:1](COC)[O:2][CH3:3]
product: CN[C:1](COC)=[O:2].[CH4:3]
bonds: broken C1-H4, O2-C3; formed C3-H4
barrier: 421 ± 3 kJ/mol
reaction energy: -94 ± 2 kJ/mol

---

reactant: CC(C)(SN)/C(C=[NH:2])=C/[CH3:1]
product: CC(C)(SN)/C(C=[CH2:1])=C/[NH2:2]
bonds: broken C1-H3; formed N2-H3
barrier: 124 ± 3 kJ/mol
reaction energy: 6 ± 3 kJ/mol